Computed activation energies (gas phase, no zero-point energy; relative to separate molecules; closed-shell steps only; ±3 kJ/mol)

O=C=C=[C:1]=NC=[S:2]>>O=C=C=[C:1]1N=C[S:2]1
formed C1-S2
barrier 81 kJ/mol

O=C=[C:1]=C=[N:2][CH:3]=[S:4]>>O=C=[C:1](C#[N:2])[S:4][CH:3]
broken N2-C3; formed C1-S4
barrier 175 kJ/mol

O=[C:1]=C=C=N[CH:2]=S>>O=[CH:1]C#CN=[C:2]=S
broken C2-H3; formed C1-H3
barrier 285 kJ/mol

S=[CH:4]N=[C:3]=C=[C:2]=[O:1]>>S=[C:4]=N[C:3]1=C=[C:2]1[OH:1]
broken C4-H5; formed O1-H5, C2-C3
barrier 353 kJ/mol

CN/C(=C/[CH2:1][F:2])CN>>C/[NH+]=C(\C=[CH2:1])CN.[F-:2]
broken C1-F2
barrier 165 kJ/mol

CN/[C:1](C[NH2:3])=[CH:2]/CF>>CN[C:1]1([CH2:2]CF)C[NH:3]1
broken N3-H4; formed C1-N3, C2-H4
barrier 283 kJ/mol

CON1CC1[NH2:1].F[C:2]1=[CH:3]CCO1>>CON1C[C@H]1[NH:1][C@@H:3]1CCO[C@H:2]1F
broken N1-H4; formed N1-C3, H4-C2
barrier 315 kJ/mol

C/C(=C(\CBr)[N:2](C)[OH:3])[OH:1]>>CC(/C(CBr)=[N:2]/C)=[O:1].[OH2:3]
broken O1-H4, N2-O3; formed O3-H4
barrier 90 kJ/mol

C/[C:1](O)=C(\CBr)[N:2](C)[OH:3]>>C[C:1](O)(/C(CBr)=[N:2]/C)[OH:3]
broken N2-O3; formed C1-O3
barrier 152 kJ/mol

CN(O)/C(=C(\O)[CH3:1])[CH2:2][Br:3]>>CN(O)C(C(O)=[CH2:1])=[CH2:2].[BrH:3]
broken C1-H4, C2-Br3; formed Br3-H4
barrier 189 kJ/mol

C[N:2](/C(CBr)=C(\O)[CH3:1])[OH:3]>>C/[N:2]=C(\CBr)C(O)=[CH2:1].[OH2:3]
broken C1-H4, N2-O3; formed O3-H4
barrier 260 kJ/mol